Partners for C=C(C)CC: lowest calculated barriers found (electronic energies, gas phase; relative to separate molecules; closed-shell steps only; from a machine-learned potential, ±0.5 kcal/mol)

| partner | products | barrier (kcal/mol) | reaction energy (kcal/mol) |
|---|---|---|---|
| ethanol | CCOCC(C)CC | 60 | -14 |
| methyl vinyl ether | C/C=C(\C)CCCOC | 38 | -20 |
| phosphine | CCC(C)(C)P | 45 | -23 |
| hydroxylamine | CCC(C)(C)ON | 45 | -19 |
| cyclopentadiene | CC[C@]1(C)C[C@@H]2C=C[C@H]1C2 | 22 | -25 |
| furan | CC[C@]1(C)C[C@@H]2C=C[C@H]1O2 | 26 | -11 |